Calculated reaction path (electronic energies, gas phase; machine-learned potential, ±0.9 kcal/mol)

COP(=O)(OC)OCC(=O)O.O=N[O-] → COP(=O)([O-])OC.O=NOCC(=O)O (substitution at carbon)

Start (Å)
C 0.36 0.15 -1.39
O -0.34 1.26 -0.83
P -1.41 0.96 0.27
O -2.08 2.13 0.80
O -0.74 0.01 1.33
C 0.38 0.47 2.12
O -2.36 -0.09 -0.46
C -3.50 -0.53 0.28
C 1.75 0.52 -1.80
O 2.36 1.47 -1.39
O 2.24 -0.43 -2.61
H 0.54 -0.62 -0.63
H -0.22 -0.27 -2.21
H 1.09 1.01 1.49
H 0.02 1.10 2.92
H 0.88 -0.43 2.47
H -3.18 -1.18 1.10
H -4.06 0.33 0.66
H -4.13 -1.09 -0.41
H 3.16 -0.59 -2.28
O 4.11 -0.94 -0.51
N 3.56 -1.55 0.46
O 2.28 -1.60 0.45

Saddle point (Å), 18.8 kcal/mol above the start
C 0.90 -0.57 -1.24
O -0.12 0.99 -1.01
P -1.19 1.00 0.06
O -1.91 2.26 0.31
O -0.56 0.41 1.41
C 0.34 1.25 2.13
O -2.15 -0.22 -0.31
C -3.27 -0.44 0.52
C 2.15 0.23 -1.20
O 2.79 0.48 -0.21
O 2.49 0.70 -2.41
H 0.60 -1.07 -0.34
H 0.42 -0.77 -2.17
H 1.27 1.37 1.57
H -0.12 2.22 2.30
H 0.55 0.76 3.07
H -2.95 -0.80 1.50
H -3.84 0.48 0.65
H -3.89 -1.20 0.04
H 3.29 1.21 -2.26
O 2.10 -2.09 -1.76
N 2.21 -3.10 -0.95
O 1.62 -3.02 0.11

Product (Å), -4.5 kcal/mol from the start
C 1.15 -1.10 -1.11
O -0.01 1.38 -1.00
P -1.13 1.23 -0.04
O -1.93 2.38 0.43
O -0.59 0.39 1.26
C 0.24 1.12 2.15
O -2.08 0.06 -0.63
C -3.29 -0.19 0.06
C 2.20 -0.02 -1.15
O 2.87 0.34 -0.22
O 2.41 0.42 -2.41
H 0.69 -1.12 -0.13
H 0.41 -0.95 -1.88
H 1.17 1.41 1.66
H -0.28 2.02 2.50
H 0.47 0.47 2.99
H -3.09 -0.61 1.05
H -3.86 0.74 0.18
H -3.86 -0.90 -0.53
H 3.06 1.13 -2.32
O 1.78 -2.37 -1.42
N 2.26 -3.12 -0.33
O 2.12 -2.62 0.73

Changing bonds at start, saddle and product (Å; atoms numbered as listed): C1–O2 1.43, 1.88, 2.74; C1–O21 4.00, 2.00, 1.45


COP(=O)(OC)OCBr.[NH2-] → C=O.COP(N)(=O)OC.[Br-] (loss of bromide)

Start (Å)
C 0.08 2.49 -2.32
O 0.21 1.11 -2.19
P -0.33 0.47 -0.82
O -1.69 0.88 -0.46
O 0.78 0.96 0.16
C 0.60 0.78 1.60
O -0.11 -1.02 -1.19
C -0.72 -2.07 -0.38
Br -0.66 2.92 -4.07
H 1.05 2.97 -2.29
H -0.61 2.91 -1.60
H 0.68 -0.28 1.89
H 1.40 1.35 2.06
H -0.37 1.19 1.88
H -1.78 -1.84 -0.24
H -0.62 -2.98 -0.97
H -0.20 -2.18 0.59
N 0.63 -2.25 2.45
H -0.03 -2.44 3.22
H 1.44 -2.82 2.71

Saddle point (Å), 5.6 kcal/mol above the start
C -0.14 2.16 -1.80
O 0.01 0.80 -1.86
P -0.17 0.02 -0.40
O -1.50 0.32 0.13
O 1.08 0.72 0.27
C 1.00 1.21 1.62
O 0.20 -1.36 -1.02
C -0.65 -2.51 -0.80
Br -0.87 2.81 -3.52
H 0.81 2.68 -1.71
H -0.87 2.48 -1.06
H 0.66 0.38 2.25
H 2.00 1.55 1.87
H 0.30 2.05 1.66
H -1.67 -2.26 -1.10
H -0.25 -3.28 -1.45
H -0.59 -2.75 0.26
N 0.07 -1.60 1.82
H -0.62 -1.45 2.55
H 0.93 -1.83 2.33

Product (Å), -61.3 kcal/mol from the start
C 2.21 1.46 -1.78
O 3.10 1.29 -0.95
P -1.06 -0.58 1.30
O -2.20 0.25 1.70
O 0.30 -0.34 2.07
C 1.06 0.84 1.78
O -0.58 -0.46 -0.18
C -1.55 -0.42 -1.25
Br 0.38 0.31 -4.35
H 2.42 1.76 -2.80
H 1.15 1.29 -1.54
H 1.72 0.99 2.63
H 1.65 0.69 0.88
H 0.41 1.70 1.67
H -2.33 0.28 -1.00
H -1.02 -0.11 -2.15
H -1.96 -1.42 -1.39
N -1.38 -2.18 1.55
H -1.99 -2.37 2.33
H -0.60 -2.82 1.50

Bond lengths, start to saddle to product (Å; atoms in order): C1–Br9 1.96, 1.97, 3.36; O2–P3 1.61, 1.66, 5.08; P3–N18 4.36, 2.76, 1.65